Addition, calculated (electronic energies, gas phase; relative to the pair in contact; closed-shell steps only; ±3 kJ/mol)

reaction energy in kJ/mol
CC#CCOOC.C[S-] | COOC/[C-]=C(/C)SC | 20
C=[N+]([O-])[O-].Sc1ccccc1 | [O-]N([O-])CC1C=CC=CC1=[SH+] | 61
CO.[C-]#CS(C)(=O)=O | COC=C=S(C)(=O)[O-] | -26
COOCB(O)O.O=[N+]=O | COOC(B(O)O)[N+](=O)O | -136
C=C=O.CC(C)C[NH3+] | C=C(O)[NH2+]CC(C)C | -10
C=CC=[N+](C)C.N | C=C([NH3+])CN(C)C | 40